Isomers by computed energy, kcal/mol (gas phase, no zero-point energy; best shapes found)

CO[SiH2]C(C)CS < CCC([SiH3])(S)OC < COC(C)([SiH3])CS
0.0, 37.8 ± 0.5, 39.3 ± 0.5

---

O[C@@H]1O[SiH2]N[C@@H]1C(F)F < O=CC(N[SiH2]O)C(F)F < O=C(O)C(N[SiH3])C(F)F < OC(O)=C(N[SiH3])C(F)F
0.0, 0.6 ± 0.6, 23.4 ± 0.6, 40.8 ± 0.6

---

CC1=C=CC(C)C(C)=C1 < C=CC(C)C1C(=C)C1=C < C=C1C2=C[C@@H](C)[C@H](C)[C@@H]12 < CC1=C2[C@H]1[C@@H](C)[C@@H]1C[C@H]21 < C=C1[C@@H]2[C@@H](C)[C@@]3(C)C[C@@]123
0.0, 12.5 ± 0.4, 18.5 ± 0.4, 22.2 ± 0.4, 38.7 ± 0.4

---

C=C1C(N=O)=C(Br)P1N < C#CC(=N\O)/C(Br)=P/N < C=C=C(N=O)/C(Br)=P/N < C=C/C(N=O)=C(/Br)P=N ≈ C=C(P=N)/C(=C/Br)N=O < C=C=C(N=O)/C(Br)=P\N < NP1=C(Br)C2=NOCC=12
0.0, 0.6 ± 2.1, 12.1 ± 2.1, 12.8 ± 2.1, 12.8 ± 2.1, 17.6 ± 2.1, 35.0 ± 2.1

---

C=C1N=C(C)NC1C < C=C1N=C(C)C(C)N1 < C=C/N=C(\C)NC=C < C=C=N/C(C)=N/CC < C=C=NC(C)(N)C=C < C=C=N[C@@]1(C)N[C@H]1C < C#C/N=C(/C)C(C)N
0.0, 4.7 ± 0.6, 21.5 ± 0.6, 35.2 ± 0.6, 35.9 ± 0.6, 44.8 ± 0.6, 45.1 ± 0.6

---

COC1(N)CCCO1 < CCCOC(=N)OC < COC(=N)CCCO < C=CCC(N)(O)OC
0.0, 2.8 ± 0.6, 2.9 ± 0.6, 8.7 ± 0.6

---

C[SiH]1CCCN1 < C=CC[SiH](C)N < C=N[SiH](C)CC < C[SiH2]CCC=N < CCC/N=[SiH]/C < CCC/N=[SiH]\C < C[Si@@H]1C[C@H]1CN < [CH2-][SiH]1CCC[NH2+]1
0.0, 6.2 ± 0.4, 16.6 ± 0.4, 31.6 ± 0.4, 41.7 ± 0.4, 42.1 ± 0.4, 46.3 ± 0.4, 48.9 ± 0.4

---

CCC1(F)COCCC1=O < C=CC(=O)C(F)(CC)CO < C=C[C@@]1(O)OC[C@]1(F)CC
0.0, 8.0 ± 0.7, 22.1 ± 0.7

---

CC1C=CC(N)=C(S)S1 < C[C@@]12CC=C(N)[C@]1(S)S2 < C/C=C\C=C(\N)C(=S)S < C[C@@H]1C=CC(=[NH2+])[C@@H]([S-])S1 < NC1=C[C@@H]2C[C@@H]2S[C@H]1S < C=C/C=C\C(N)C(=S)S < CC1C=CC(N)=C([S-])[SH+]1
0.0, 2.1 ± 0.6, 15.2 ± 0.6, 16.9 ± 0.6, 17.1 ± 0.6, 21.1 ± 0.6, 33.9 ± 0.7

---

CCCNC/C(C)=N\O < CCC/N=C/C(C)NO < CCCNCC(C)N=O < CCCNCCCN=O < CCC/[NH+]=C\C(C)N[O-]
0.0, 6.2 ± 0.6, 16.8 ± 0.6, 19.4 ± 0.6, 36.2 ± 0.6